Isomers, calculated energies in kcal/mol (electronic energies, gas phase; best shapes found; from a machine-learned potential)

C/C(N)=C(\C)F  0.0
C=C(F)C(C)N  5.6 ± 0.4
C[C@@]1(N)C[C@@H]1F  16.8 ± 0.4

---

COC1=NC(=O)C(=N)C1O  0.0
CC1C(=N)C(=O)N(O)C1=O  6.3 ± 0.7
COC1=CC(=N)C(=O)N1O  42.0 ± 0.7
C=C(OC)N(O)C(=O)C#N  50.6 ± 0.7
COC1=[N+]([O-])C(=O)C(N)=C1  50.7 ± 0.7
COC12CC(=N)C(=O)N1O2  52.8 ± 0.7
COC1=CC(=N)C(O)=[N+]1[O-]  55.0 ± 0.7
C[OH+]/[C-]=C/C(=N)C(=O)N=O  146.6 ± 2.1

---

CC[SiH2]C1=COCC(=O)O1  0.0
CC[SiH2]C1=COC=C(O)O1  25.0 ± 0.7
CC[SiH2]/C(O)=C/OC=C=O  39.3 ± 0.7
CC[SiH2]C1[C]OCC(=O)O1  46.8 ± 0.7

---

CCN1CCC(C=O)C1  0.0
C/C=N\CCC(C)C=O  5.9 ± 0.6
CC[NH+]1CC/C(=C\[O-])C1  39.2 ± 0.6

---

P=c1cnc[nH+][n-]1  0.0
PC1=C=NC=NN1  30.3 ± 0.5
PC1=C=NNC=N1  32.5 ± 0.5
PC1=C=NC=[NH+][N-]1  37.3 ± 0.5

---

C=C1C(Cl)=CC1F  0.0
C=C=C(Cl)/C=C/F  7.2 ± 0.5
CC1=C(Cl)C=C1F  33.5 ± 0.5
FCC1=C(Cl)C=C1  36.7 ± 0.5
C[C@@]12C(Cl)=C1[C@@H]2F  43.3 ± 0.5